Calculated barriers (gas phase, electronic energies; closed-shell steps only; from a machine-learned potential)

reaction, barrier (kcal/mol)
FC(F)C1=CCC[C@@H]1[C@@H]1CO1>>OC/C=C1/CCC=C1C(F)F,63.5 ± 0.8
FC(F)C1=CCC[C@@H]1[C@@H]1CO1>>O=CCC1CCC=C1C(F)F,66.0 ± 0.8
FC(F)C1=CCC[C@@H]1[C@@H]1CO1>>C1CO1.FC(F)C1=CCC=C1,77.8 ± 0.8
CSC1=CCCC1C(F)F>>CSC1=CCC/C1=C\F.F,68.3 ± 0.7
CC(C)C1=CCCC1CC(=O)O>>CC(C)[C@@H]1[C@@H]2CC[C@H]1OC(=O)C2,68.4 ± 0.5
CC(C)C1=CCCC1CC(=O)O>>CC(C)C1=CCCC1C.O=C=O,78.0 ± 0.5
O=CC1CCC=C1C(F)F>>O[C@@H]1[C@@H]2CC=C[C@]12C(F)F,47.5 ± 0.7
O=CC1CCC=C1C(F)F>>C=O.FC(F)C1=CCC=C1,62.2 ± 0.7
O=CC1CCC=C1C(F)F>>O/C=C1/CCC=C1C(F)F,70.3 ± 0.7
O=CC1CCC=C1C(F)F>>O[C@H]1[C@@H]2CC[C@H]1C2=C(F)F,73.1 ± 0.7
O=CC1CCC=C1C(F)F>>FC(F)=C1[C@@H]2CC[C@H]1OC2,80.3 ± 2.1
O=CC1CCC=C1C(F)F>>O/C=C/CCC=C=C(F)F,82.6 ± 0.7
O=C(O)C1=CCCC1>>C1=CCCC1.O=C=O,70.0 ± 0.3
O=C(O)C1=CCCC1>>O=C(O)[C@@H]1[C@@H]2CC[C@@H]21,84.5 ± 2.0
C1=C(C2CO2)CCC1>>C=[O+][CH-]C1=CCCC1,55.4 ± 0.4
C1=C(C2CO2)CCC1>>CC(=O)C1=CCCC1,63.2 ± 2.0
C1=C(C2CO2)CCC1>>O=CC=C1CCCC1,64.4 ± 2.0
C1=C(C2CO2)CCC1>>OC/C=C1\C=CCC1,70.6 ± 0.3
C1=C(C2CO2)CCC1>>OC/C=C1/C=CCC1,71.3 ± 0.3